Isomers by computed energy, kcal/mol (electronic energies, gas phase; best shapes found; ±0.6 kcal/mol)

N#C/C=C/OO < N=C=C=COO < N=C=C/C=[O+]\[O-]
0.0, 37.4, 42.2

CCC1(C)C(=O)CC(Cl)=C1C < CC[C@@]1(C)C(=O)C=C(Cl)[C@H]1C < CCC1(C)C(O)=CC(Cl)=C1C < CC/C(C)=C(C)\C(Cl)=C/C=O < C=C1[C@@](C)(CC)[C@]2(O)C[C@]12Cl
0.0, 1.4, 10.7, 25.0, 49.9

C/C=C1/CCC(Cl)=N1 < CCC1=CCC(Cl)=N1 < CCC1C=CC(Cl)=N1 < CCC1=NC(Cl)=CC1 < C/C=C1\CC=C(Cl)N1 < ClC1=NC2(CC1)CC2
0.0, 0.4, 1.0, 1.9, 9.6, 11.0

O=C=CCCN=C=O < O=C=C=NCCC=O < O=C1C2=NCCC1O2
0.0, 49.6, 58.0

O=CN(O)CS < O=CC(S)NO < O=NC(O)CS < ONC(O)C=S < O=NC(S)CO < O[C@@H]1[C@@H](S)N1O
0.0, 12.7, 18.4, 18.5, 23.9, 31.0

CS[C@@H]1C=C(C)[C@@](C)(Cl)OC1 < CS[C@@]1(C)C=CCO[C@]1(C)Cl < C=C(/C=C(/C)C(C)(O)Cl)SC < C=C(Cl)/C(C)=C\C(CO)SC
0.0, 4.9, 12.2, 21.9

C[C@@H]1[C@@H]2CO[C@H]1SC2 < C/C=C\SCCC=O < C=CC1OCCCS1 < C1=C\OCCCSC/1 < C=CCSC(O)C=C < C/C=C/OCCC=S < C=CCOC(S)C=C < C=C=CSCCCO
0.0, 14.6, 15.4, 17.6, 25.5, 30.5, 35.6, 39.2

C=C(Cl)C1=C(Cl)SCC1 < C=CC1=CCSC1(Cl)Cl < C=CC(CC=S)=C(Cl)Cl < C=C=C1CCSC1(Cl)Cl < C=C=C(C=C)C(S)(Cl)Cl
0.0, 3.8, 19.5, 20.1, 40.0

CCC(S)(C=O)CS < CCC(=S)C(O)SC < CC[C@@]1(S)CS[C@H]1O
0.0, 4.2, 5.8

CC(F)C(=O)C(=C=O)CF < CC(F)C(=C=C=O)OCF < CC(F)C(=O)C#COCF
0.0, 27.2, 45.0